Calculated reactions, lowest barriers found (gas phase, electronic energies; reactants and products apart; closed-shell steps only)

reaction, barrier, reaction energy (kcal/mol)
C[BH-]1O[S+]1C -> C=S.CBO | 55 ± 1 | -3 ± 1
C[BH-]1O[S+]1C -> CB=O.CS | 60 ± 2 | -30 ± 1
C=C1C=CC1F.NC1NN1 -> FC1CC=C1CNC1NN1 | 54 ± 1 | -19 ± 1
C=C1C=CC1F.NC1NN1 -> N[C@@H]1NN1CC1=CC[C@@H]1F | 55 ± 1 | -23 ± 1
C=C1C=CC1F.NC1NN1 -> CC1=C[C@@H](NC2NN2)[C@@H]1F | 63 ± 1 | -23 ± 1
C=C1[C@H]2C=C[C@@H]12.CN1OC1(F)S -> CC1=C[C@@H](S[C@]2(F)ON2C)C=C1 | 28 ± 2 | -84 ± 1
CO[C@@H](C)O[C@](C)(S)CC=O -> CC(=S)CC=O.COC(C)O | 40 ± 1 | 11 ± 1
CO[C@@H](C)O[C@](C)(S)CC=O -> C=COC.CC(O)(S)CC=O | 58 ± 1 | 19 ± 1
CO[C@@H](C)O[C@](C)(S)CC=O -> C=C(S)OC(C)OC.C=CO | 65 ± 1 | 32 ± 1
C=CBC(C)=O.FC1=C(Br)CC1 -> C=CB(C(C)=O)[C@@]1(F)CC[C@@H]1Br | 4 ± 1 | -36 ± 1
C=CBC(C)=O.FC1=C(Br)CC1 -> C=CB[C@@](C)(O)[C@@]1(F)CC=C1Br | 34 ± 1 | -18 ± 1
COBCC(C)=O -> C=C(C)OBOC | 18 ± 1 | -14 ± 1
COBCC(C)=O -> COB1CC(C)O1 | 54 ± 1 | -23 ± 1
COBCC(C)=O -> C=C=O.CBOC | 58 ± 1 | 28 ± 1
COBCC(C)=O -> COB/C=C(\C)O | 61 ± 1 | 5 ± 1
COBCC(C)=O -> C=C(O)CBOC | 69 ± 1 | 13 ± 1
COBCC(C)=O -> C.CC(=O)CB=O | 78 ± 1 | -10 ± 1
C=C1S[C@@]2(C)NNSO[C@@H]12 -> C=C(S)C1OSNNC1=C | 34 ± 1 | 8 ± 1
C=C1S[C@@]2(C)NNSO[C@@H]12 -> C=C=S.Cc1cos[nH][nH]1 | 36 ± 1 | 38 ± 1
C=C1S[C@@]2(C)NNSO[C@@H]12 -> C=C(S)C1OSNN=C1C | 43 ± 1 | -3 ± 1
C=C1S[C@@]2(C)NNSO[C@@H]12 -> C=C1NNSOC1C(C)=S | 49 ± 1 | 4 ± 1
C=C1S[C@@]2(C)NNSO[C@@H]12 -> C/C1=C\OSN/N=C(\C)S1 | 65 ± 1 | 31 ± 1
N=C1CC=C(Br)C(O)C1 -> C=C(N)C/C=C(/Br)C=O | 44 ± 1 | 15 ± 1
N=C1CC=C(Br)C(O)C1 -> N=C1CC[C@@]2(Br)O[C@H]2C1 | 74 ± 1 | 9 ± 1
N=C1CC=C(Br)C(O)C1 -> N[C@@]12CC(O)=C(Br)[C@@H]1C2 | 77 ± 1 | 13 ± 1
N=C1CC=C(Br)C(O)C1 -> N=C(CC=O)C/C=C/Br | 88 ± 1 | 15 ± 1
N=C1CC=C(Br)C(O)C1 -> CC(=N)C/C=C(/Br)C=O | 94 ± 1 | 12 ± 1
N=C1CC=C(Br)C(O)C1 -> C/C=C(/Br)C(O)CC#N | 98 ± 1 | 6 ± 1
N=C1CC=C(Br)C(O)C1 -> CC(O)/C(Br)=C\CC#N | 101 ± 1 | 6 ± 1
OCCOC1CC1 -> C=CO.CCC=O | 68 ± 1 | -7 ± 1
OCCOC1CC1 -> C=CCOCCO | 70 ± 1 | -5 ± 1
OCCOC1CC1 -> C/C=C/OCCO | 70 ± 1 | -11 ± 1
OCCOC1CC1 -> C=C(C)OCCO | 71 ± 2 | -15 ± 1
OCCOC1CC1 -> C=COC1CC1.O | 77 ± 1 | 9 ± 1
OCCOC1CC1 -> CC[CH-]/[O+]=C/CO | 78 ± 1 | 41 ± 1
OCCOC1CC1 -> C=O.COC1CC1 | 106 ± 1 | 22 ± 1
C=C1[B-]23COC12N=[NH+]3 -> C=C=C=NNB1CO1 | 2 ± 1 | -70 ± 1
C=C1[B-]23COC12N=[NH+]3 -> C1O[C@@]23C[C@@]24B1NN43 | 47 ± 2 | -3 ± 1
C=C1[B-]23COC12N=[NH+]3 -> C#C[B-]12COC1N=[NH+]2 | 49 ± 1 | -38 ± 1
CC1=C=C([SiH3])CCC1 -> C=C.C=C(C)C#C[SiH3] | 42 ± 1 | 12 ± 1
CC1=C=C([SiH3])CCC1 -> C=C.C=C([SiH3])C#CC | 47 ± 1 | 19 ± 1
CC1=C=C([SiH3])CCC1 -> C=CCC(C)=C=C[SiH3] | 54 ± 1 | -6 ± 1
O[C@@H]1CCN2O[C@@]12Br -> O[C@@H]1CC=N[C@]1(O)Br | 50 ± 1 | -49 ± 1
O[C@@H]1CCN2O[C@@]12Br -> O[C@]1(Br)N2CC[C@@]21O | 62 ± 2 | -9 ± 1
O[C@@H]1CCN2O[C@@]12Br -> CCN1OC1(Br)C=O | 89 ± 1 | 12 ± 1